Easiest reactions found, calculated (electronic energies, gas phase; products apart; closed-shell steps only)

CC(Cl)(C#N)CNS
→ CC(C#N)(CCl)NS: reaction energy -1 ± 1 kcal/mol   barrier 56 ± 1 kcal/mol
→ C/C(C#N)=C/NS.Cl: reaction energy 6 ± 1 kcal/mol   barrier 59 ± 1 kcal/mol  (loss of hydrogen chloride)
→ C=C(C#N)CNS.Cl: reaction energy 16 ± 1 kcal/mol   barrier 61 ± 1 kcal/mol  (loss of hydrogen chloride)
→ C/C(C#N)=C\NS.Cl: reaction energy 8 ± 1 kcal/mol   barrier 62 ± 1 kcal/mol  (loss of hydrogen chloride)
→ CC1(Cl)[C]NSNC1: reaction energy 38 ± 1 kcal/mol   barrier 64 ± 2 kcal/mol
→ CC1(Cl)CNSC1=N: reaction energy -9 ± 1 kcal/mol   barrier 66 ± 1 kcal/mol
→ CC1(Cl)CN(S)C1=N: reaction energy 8 ± 1 kcal/mol   barrier 86 ± 1 kcal/mol
CCN(C)/C(=C/O)C(C)=O
→ CCN(C)/C(C=O)=C(\C)O: reaction energy 1 ± 1 kcal/mol   barrier 5 ± 1 kcal/mol  ([1,5] hydrogen shift)
→ C/N=C(\CO)C(C)=O.C=C: reaction energy 27 ± 1 kcal/mol   barrier 61 ± 1 kcal/mol  (loss of ethylene)
→ C.CCN(C)C(=C=O)C=O: reaction energy 26 ± 1 kcal/mol   barrier 70 ± 1 kcal/mol  (loss of methane)
CC(C)[C@@H](N)[C@@H]1CC1=O
→ C=C(O)/C=C(/N)C(C)C: reaction energy -20 ± 1 kcal/mol   barrier 42 ± 1 kcal/mol
→ CC(C)/C(N)=C/CC=O: reaction energy -27 ± 1 kcal/mol   barrier 49 ± 1 kcal/mol
→ CC(C)C=N.OC1=CC1: reaction energy 42 ± 1 kcal/mol   barrier 52 ± 1 kcal/mol
→ CC(C)C(N)C1=C(O)C1: reaction energy 21 ± 1 kcal/mol   barrier 89 ± 1 kcal/mol